Calculated reactions (electronic energies, gas phase; closed-shell steps only; ±0.6 kcal/mol)

CC1(C)C=C(N)CC1

| product | barrier (kcal/mol) |
|---|---|
| CC1(C)CCC(=N)C1 | 71 |
| C.CC1=CC(N)=CC1 | 75 |
| C[C@@]12CC[C@@H](N)[C@@H]1C2 | 90 |
| CCC(C)(C)C=C=N | 106 |